Easiest reactions found, calculated (gas phase, electronic energies; products apart; ±3 kJ/mol)

{"reactant": "C=C(Cl)N(CCO)/N=C/C", "reactions_kj_mol": [{"product": "C#CN(CCO)/N=C/C.Cl", "barrier": 164, "reaction_energy": 130, "type": "loss of hydrogen chloride"}, {"product": "C/C=N/N1CCOC1(C)Cl", "barrier": 217, "reaction_energy": -97}, {"product": "C=C(Cl)N1CCOC(C)N1", "barrier": 235, "reaction_energy": -25}, {"product": "C=C(Cl)NCCO.CC#N", "barrier": 251, "reaction_energy": -88}, {"product": "C=CNN(CCO)C(=C)Cl", "barrier": 285, "reaction_energy": 28, "type": "[1,3] hydrogen shift"}, {"product": "C#CCl.CC/N=N/CCO", "barrier": 320, "reaction_energy": 179}]}